Addition, calculated (gas phase, no zero-point energy; relative to separate molecules; closed-shell steps only)

(reaction energy; kcal/mol)
CN=C=CC=O.OC1(CS)CC1>>C/N=C(/CC=O)OC1(CS)CC1  -19.3 ± 0.8
C/C=C(\O)Br.N/C(Cl)=C\P>>C[C@@H](C(=O)Br)[C@@H](P)[C@H](N)Cl  -39.1 ± 0.7
C=C(O)C(=C)Br.O=NC(=O)CS>>C=C(Br)C(C)(O)O/C(=C\S)N=O  -20.8 ± 2.2
C#CCO.NC(O)OCF>>C=C(CO)OC(N)OCF  -31.0 ± 0.7
C[C@@]1(N)C[C@@H]1Br.O=CN=C=C=S>>N[C@]1(CC(=C=S)/N=C\O)C[C@@H]1Br  -44.4 ± 2.2
C1=CCC=C1.COCOO>>COCOOC1C=CCC1  -14.1 ± 0.4
C=P(C)(C)C.OOCCCl>>CP(C)(C)(C)OOCCCl  -30.1 ± 0.7
C=NC(=C)OO.OC#CNO>>C=NC(C)(OO)C(=C=O)NO  -60.5 ± 0.8
C=C=C(Br)PS.NNc1ncc(Br)o1>>C=C=C(Br)PSC1(Br)CN=C(NN)O1  -15.8 ± 1.0
C#N.NC(=O)COO>>N=COC(=N)COO  +10.4 ± 0.6